Computed reactions, easiest found (gas phase, no zero-point energy; products apart; from a machine-learned potential, ±3 kJ/mol)

# C=NC(C)(C)/C(=C/C)C(=C)C

| product | barrier (kJ/mol) | reaction energy (kJ/mol) | kind |
|---|---|---|---|
| C=CC(=C(C)C)C(C)(C)N=C | 172 | 17 | [1,5] hydrogen shift |
| C=C1CCNC(C)(C)/C1=C/C | 177 | -79 |  |
| C#N.C=C(C)C(CC)=C(C)C | 178 | 2 | loss of hydrogen cyanide |